Loss of methane: 12 computed examples (gas phase, no zero-point energy; products apart, ions in contact; closed-shell steps only; from a machine-learned potential)

(barrier, reaction energy; kcal/mol)
CCC(C)(N)SCCl>>C.CCC(=N)SCCl  86 ± 2  +12 ± 1
CC(O)(CCS)ON>>C.NOC(=O)CCS  85 ± 1  -2 ± 1
C[C@@H](CN(C)O)[C@@H](C)[SiH2]O>>C.C[C@@H](CN=O)[C@@H](C)[SiH2]O  111 ± 1  +20 ± 1
CC1(S)CNC=C1N>>C.NC1=C(S)CN=C1  75 ± 1  +7 ± 1
COCCCCCCS>>C.O=CCCCCCS  93 ± 2  -2 ± 1
C=C1NC(C)OCO1>>C.C=C1N=COCO1  97 ± 1  +9 ± 1
CC(=O)C(C)(O)F>>C.CC(=O)C(=O)F  91 ± 1  +12 ± 1
COC/[NH+]=C(/C)SC>>C.CS/C(C)=[NH+]\C=O  93 ± 1  +4 ± 1
COCC(F)OC>>C.COC(F)C=O  88 ± 2  +3 ± 1
CNNS>>C.N=[NH+][S-]  61 ± 1  +13 ± 1
C[C@@](N)(CO)[Si@H](O)/C=C\[SiH2]N>>C.N=C(CO)[SiH](O)/C=C\[SiH2]N  83 ± 2  +13 ± 1
C[SiH2]C(C)=N>>C.CC1=N[SiH2]1  85 ± 1  +29 ± 1